Isomers, calculated energies in kJ/mol (electronic energies, gas phase; best shapes found; ±2 kJ/mol)

BC(CC#N)C1=NS1  0
BC1=C(S)NN=C=C1  112
BC12CC1=NN=C2S  130